Calculated reactions, lowest barriers found (electronic energies, gas phase; relative to separate molecules)

Reactions of OC1=C(Cl)OC1
* C=C(O)C(=O)Cl, reaction energy -183 ± 2 kJ/mol, barrier 108 ± 2 kJ/mol  (ring opening)
* O=CCO[C]Cl, reaction energy 67 ± 2 kJ/mol, barrier 257 ± 2 kJ/mol
* OC1[CH-][O+]=C1Cl, reaction energy 182 ± 9 kJ/mol, barrier 276 ± 2 kJ/mol  ([1,2] hydrogen shift)

---

Reactions of C1=C[SiH2]NN=1.CC(Cl)=C=NCl
* C/C(Cl)=C(/[N-]Cl)C1=C[SiH2][NH+]=N1, reaction energy -248 ± 9 kJ/mol, barrier 8 ± 9 kJ/mol  (addition)